Easiest computed reactions found for CP(C)/C=C/O, by partner (electronic energies, gas phase; reactants and products apart; closed-shell steps only; ±0.6 kcal/mol)

| partner | products | barrier (kcal/mol) | reaction energy (kcal/mol) |
|---|---|---|---|
| formic acid | CP(C)CC=O.O=CO | 11 | -6 |
| hydroxyborane | CP(C)C(BO)CO | 16 | -27 |
| pyridine | CP(C)[C@@H]1[C@@H](O)[C@@H]2C=C[C@H]1N=C2 | 34 | 0 |
| 2-methoxybutadiene | C=CC(C)(OC)O/C=C/P(C)C | 38 | -15 |
| dimethylamine | CN(C)C(O)CP(C)C | 41 | -21 |
| hydrazine | CP(C)CC(O)NN | 46 | -23 |